Addition, calculated barrier and reaction energy (gas phase, electronic energies; relative to separate molecules; closed-shell steps only; ±0.03 eV)

barrier, reaction energy in eV
O/C=C(/S)CO.OC(S)=C=S | OC[C@@H](S)[C@@H](O)C(=S)C(O)=S | 0.61 | -1.95
CC1=NOC1=N.O=C=C=CNO | CC1=NOC1(N)C(=C=O)/C=N\O | 0.96 | -1.59
O/C=C(/S)CO.OC(S)=C=S | OCC(=S)[C@@H](O)C(=S)[C@@H](O)S | 1.07 | -1.36
C/C=C(\Cl)C#N.CB1C/C1=C/Br | C/C=C(\Cl)C(=N)C(Br)C1=CB1C | 1.10 | -1.37
N=C(Cl)CCl.OC/N=N/C=S | OCN(/N=C\S)/N=C(\Cl)CCl | 1.31 | -0.23
C=C1COC1S.FC/C=C/CCl | C[C@@]1([C@H](/C=C\F)CCl)CO[C@H]1S | 1.52 | -1.19
C=COC(=C)C.N#CPCl | C=C(C)OCCN=C=PCl | 1.61 | -0.20
C=C=C1CCO1.N=C=C(Cl)CO | C=CC1(C(=N)/C(Cl)=C/O)CCO1 | 1.65 | -2.45
C=CC/C=C\Br.[C-]#[N+]C(N)C=N | CC([C]/N=C(/N)C=N)C/C=C\Br | 1.69 | -0.38
CC(=O)P(C)O.O=C1[C@H]2S[C@@H]12 | CP(O)[C@@](C)(O)OC1=C2S[C@@H]12 | 1.70 | 1.08
C=C1CC1NO.CS/C(C)=N\N | CS[C@@](C)(C[C@@H]1C[C@H]1NO)N=N | 1.71 | -1.13
CN=C=NS.COC1(F)NS1 | CN/C(=N/S)N1SC1(F)OC | 1.78 | -1.01
C=NOC(=O)F.N/N=C(/F)P | C=NOC(O)(F)N(N)C(F)=P | 1.84 | 0.03
C=C/N=C\SC.CC(F)[SiH2]N | CSC/N=C/C[Si@@H](N)[C@@H](C)F | 2.09 | -1.34
C=C(F)c1ccno1.CC(N)N=O | C[C@@H](N=O)N[C@@](C)(F)c1ccno1 | 2.44 | -0.96